Calculated reactions, lowest barriers found (gas phase, no zero-point energy; reactants and products apart; closed-shell steps only)

Reactant: C=C(C#CF)NC(=N)NCC
Product: CC[N-]C(=N)/[NH+]=C(\C)C#CF
Barrier: 45.4 ± 0.8 kcal/mol
Reaction energy: 28.3 ± 0.8 kcal/mol

Reactant: C=C(C#CF)NC(=N)NCC
Product: C=C(C#CF)[NH2+]C(=N)[N-]CC
Barrier: 53.0 ± 0.8 kcal/mol
Reaction energy: 39.2 ± 0.8 kcal/mol

Reactant: C=C(C#CF)NC(=N)NCC
Product: C=C(N)C#CF.CCN=C=N
Barrier: 53.9 ± 0.8 kcal/mol
Reaction energy: 22.9 ± 0.8 kcal/mol

Reactant: C=C(C#CF)NC(=N)NCC
Product: C=C.C=C(C#CF)NC(=N)N
Barrier: 57.4 ± 0.8 kcal/mol
Reaction energy: 21.3 ± 0.8 kcal/mol

Reactant: C#C[C@](C)(C(=C)C)[C@@H](C)CC
Product: C/C=C\C.C=C=C(C)C(=C)C
Barrier: 58.9 ± 0.5 kcal/mol
Reaction energy: 15.8 ± 0.5 kcal/mol

Reactant: C#C[C@](C)(C(=C)C)[C@@H](C)CC
Product: C#CC.C=C=C(C)C(C)CC
Barrier: 69.3 ± 0.4 kcal/mol
Reaction energy: 31.9 ± 0.5 kcal/mol

Reactant: CC[C@H](OC)[C@@H](C)/C=C/O
Product: CC[C@H](OC)[C@@H](C)CC=O
Barrier: 61.8 ± 0.4 kcal/mol
Reaction energy: -8.0 ± 0.4 kcal/mol

Reactant: CC[C@H](OC)[C@@H](C)/C=C/O
Product: C=O.CCCC(C)/C=C/O
Barrier: 91.0 ± 2.0 kcal/mol
Reaction energy: 11.2 ± 0.4 kcal/mol

Reactant: CCPN.CNC(O)N=O
Product: CCP(N)[NH+]([O-])C(O)NC
Barrier: 31.2 ± 0.7 kcal/mol
Reaction energy: -31.5 ± 0.7 kcal/mol

Reactant: CCPN.CNC(O)N=O
Product: CNC(O)[NH+]([O-])CCPN
Barrier: 38.4 ± 2.1 kcal/mol
Reaction energy: -15.4 ± 0.7 kcal/mol

Reactant: C/C(F)=C(\F)Br.NC/C=C/ON
Product: C=C(F)[C@](F)(Br)[C@H](CCN)ON
Barrier: 36.3 ± 0.9 kcal/mol
Reaction energy: -27.9 ± 0.8 kcal/mol

Reactant: C/C(F)=C(\F)Br.NC/C=C/ON
Product: C[C@H](F)[C@@](F)(Br)[C@H](/C=C/N)ON
Barrier: 38.2 ± 0.8 kcal/mol
Reaction energy: -36.8 ± 0.8 kcal/mol

Reactant: C/C(F)=C(\F)Br.NC/C=C/ON
Product: C[C@](F)([C@@H](/C=C/N)ON)[C@H](F)Br
Barrier: 38.5 ± 0.8 kcal/mol
Reaction energy: -37.9 ± 0.8 kcal/mol

Reactant: C/N=C/C(O)C(=O)O
Product: C/N=C/C1OC1(O)O
Barrier: 57.0 ± 0.6 kcal/mol
Reaction energy: 28.2 ± 0.6 kcal/mol

Reactant: C/N=C/C(O)C(=O)O
Product: CN/C=C(/O)C(=O)O
Barrier: 58.3 ± 0.6 kcal/mol
Reaction energy: -3.5 ± 0.6 kcal/mol

Reactant: C/N=C/C(O)C(=O)O
Product: C/N=C/C=O.O.[C-]#[O+]
Barrier: 59.1 ± 0.6 kcal/mol
Reaction energy: 27.6 ± 0.6 kcal/mol

Reactant: C/N=C/C(O)C(=O)O
Product: C/N=C/CO.O=C=O
Barrier: 80.5 ± 0.6 kcal/mol
Reaction energy: -6.4 ± 0.6 kcal/mol

Reactant: C/N=C/C(O)C(=O)O
Product: C=NC.O=CC(=O)O
Barrier: 103.9 ± 0.6 kcal/mol
Reaction energy: 24.3 ± 0.6 kcal/mol

Reactant: C=N/C(C)=C1/C[C@H]2[C@@H]1[Si@@H]2C
Product: CC1=NC[Si@H](C)[C@@H]2C=C1C2
Barrier: 18.1 ± 0.7 kcal/mol
Reaction energy: -11.0 ± 0.7 kcal/mol

Reactant: C=N/C(C)=C1/C[C@H]2[C@@H]1[Si@@H]2C
Product: C/N=C(/C)[C@@]12C[C@H]3[C@H]1[Si@@]32C
Barrier: 38.1 ± 0.7 kcal/mol
Reaction energy: 8.5 ± 0.7 kcal/mol

Reactant: C=N/C(C)=C1/C[C@H]2[C@@H]1[Si@@H]2C
Product: C/N=C(\C)C1=C[C@H]2[C@@H]1[Si@@H]2C
Barrier: 82.9 ± 0.7 kcal/mol
Reaction energy: -1.2 ± 0.7 kcal/mol

Reactant: CC(O)(C[SiH3])/C(O)=C\O
Product: C/C(C[SiH3])=C(\O)C=O.O
Barrier: 36.4 ± 0.6 kcal/mol
Reaction energy: -4.2 ± 0.6 kcal/mol

Reactant: CC(O)(C[SiH3])/C(O)=C\O
Product: C/C(O)=C(\O)C=O.C[SiH3]
Barrier: 58.9 ± 0.6 kcal/mol
Reaction energy: 2.0 ± 0.6 kcal/mol

Reactant: CC(O)(C[SiH3])/C(O)=C\O
Product: CC(O)(C[SiH3])C(=O)CO
Barrier: 61.4 ± 0.6 kcal/mol
Reaction energy: -13.5 ± 0.6 kcal/mol

Reactant: CC(O)(C[SiH3])/C(O)=C\O
Product: C/C(O)=C(\O)CO.C=[SiH2]
Barrier: 66.6 ± 0.7 kcal/mol
Reaction energy: 42.6 ± 0.6 kcal/mol

Reactant: CC(O)(C[SiH3])/C(O)=C\O
Product: C.O=C/C(O)=C(\O)C[SiH3]
Barrier: 70.1 ± 0.6 kcal/mol
Reaction energy: 0.5 ± 0.6 kcal/mol

Reactant: CC(O)(C[SiH3])/C(O)=C\O
Product: CC(=O)/C(O)=C\O.C[SiH3]
Barrier: 76.5 ± 0.7 kcal/mol
Reaction energy: 0.3 ± 0.6 kcal/mol